Calculated reactions (gas phase, electronic energies; products apart; from a machine-learned potential, ±0.6 kcal/mol)

reactant: CN[C:1](N)([OH:2])[CH2:3]C(O)=[S:4]
product: CN[C:1](N)=[O:2].OC(=[CH2:3])[SH:4]
bonds: broken C1-C3, O2-H5; formed S4-H5
reaction energy: 6.8 kcal/mol
barrier: 31.3 kcal/mol

reactant: CN[C:1](CC(O)=S)([NH2:2])[OH:3]
product: CN[C:1](CC(O)=S)=[O:3].[NH3:2]
bonds: broken C1-N2, O3-H4; formed N2-H4
reaction energy: -7.0 kcal/mol
barrier: 34.2 kcal/mol

reactant: C[NH:1][C:2](N)(CC(O)=S)[OH:3]
product: C[NH2:1].N[C:2](CC(O)=S)=[O:3]
bonds: broken N1-C2, O3-H4; formed N1-H4
reaction energy: -0.8 kcal/mol
barrier: 44.7 kcal/mol